Lowest calculated barriers found (gas phase, no zero-point energy; reactants and products apart; closed-shell steps only)

{
  "reactant": "OC1=CN=CC1.SC/N=N\\S",
  "reactions_kcal_mol": [
    {
      "product": "O=C1CC=NC1N(S)NCS",
      "barrier": 16.7,
      "reaction_energy": -21.2,
      "error": 0.8,
      "type": "addition"
    },
    {
      "product": "O=C1CC=NC1N(CS)NS",
      "barrier": 20.9,
      "reaction_energy": -21.2,
      "error": 0.8,
      "type": "addition"
    },
    {
      "product": "O=C1CC=NC1.[S-]C/[NH+]=N\\S",
      "barrier": 22.6,
      "reaction_energy": 23.6,
      "error": 0.8
    },
    {
      "product": "O[C@H]1C=N[C@H](SC/N=N\\S)C1",
      "barrier": 29.0,
      "reaction_energy": -18.9,
      "error": 0.8,
      "type": "addition"
    },
    {
      "product": "O[C@]12C=N[C@H](C1)N(S)N2CS",
      "barrier": 29.3,
      "reaction_energy": -12.2,
      "error": 0.8,
      "type": "[4+2] cycloaddition"
    },
    {
      "product": "O[C@H]1C=N[C@H](S/N=N\\CS)C1",
      "barrier": 29.9,
      "reaction_energy": -19.7,
      "error": 0.8,
      "type": "addition"
    }
  ]
}

{
  "reactant": "CCC(N)(O)S",
  "reactions_kcal_mol": [
    {
      "product": "CCC(N)=O.S",
      "barrier": 25.9,
      "reaction_energy": -5.4,
      "error": 0.4,
      "type": "loss of hydrogen sulfide"
    },
    {
      "product": "CCC([NH3+])(O)[S-]",
      "barrier": 29.0,
      "reaction_energy": 15.6,
      "error": 0.4,
      "type": "[1,3] hydrogen shift"
    },
    {
      "product": "CCC(=N)O.S",
      "barrier": 33.7,
      "reaction_energy": 5.8,
      "error": 0.4,
      "type": "loss of hydrogen sulfide"
    },
    {
      "product": "CCC(N)=S.O",
      "barrier": 35.4,
      "reaction_energy": -1.3,
      "error": 0.4,
      "type": "loss of water"
    },
    {
      "product": "CCC(=O)S.N",
      "barrier": 38.0,
      "reaction_energy": 0.9,
      "error": 0.4,
      "type": "loss of ammonia"
    },
    {
      "product": "CCC(=N)S.O",
      "barrier": 53.4,
      "reaction_energy": 9.4,
      "error": 0.4,
      "type": "loss of water"
    }
  ]
}

{
  "reactant": "C=C=CN1CC1=O",
  "reactions_kcal_mol": [
    {
      "product": "C=c1cnc(=C)o1",
      "barrier": 22.2,
      "reaction_energy": -50.5,
      "error": 2.1,
      "type": "[3,3] sigmatropic shift"
    },
    {
      "product": "C=C1C=NC(=O)C1",
      "barrier": 35.9,
      "reaction_energy": -64.7,
      "error": 2.1,
      "type": "[1,3] shift of a group"
    },
    {
      "product": "C#CCCN=C=O",
      "barrier": 38.2,
      "reaction_energy": -42.2,
      "error": 0.5
    },
    {
      "product": "C#CCOC1=NC1",
      "barrier": 48.6,
      "reaction_energy": 15.6,
      "error": 0.5,
      "type": "[3,3] sigmatropic shift"
    }
  ]
}

{
  "reactant": "CC(Cl)(CCO)ON",
  "reactions_kcal_mol": [
    {
      "product": "C=C(CCO)ON.Cl",
      "barrier": 35.0,
      "reaction_energy": 19.6,
      "error": 0.6,
      "type": "loss of hydrogen chloride"
    },
    {
      "product": "C/C(Cl)=C\\CO.[NH3+][O-]",
      "barrier": 54.0,
      "reaction_energy": 46.5,
      "error": 0.6
    },
    {
      "product": "NOC(CCl)CCO",
      "barrier": 68.0,
      "reaction_energy": 4.9,
      "error": 0.6
    },
    {
      "product": "C=CC(C)(Cl)ON.O",
      "barrier": 68.0,
      "reaction_energy": 13.6,
      "error": 0.6,
      "type": "loss of water"
    },
    {
      "product": "CC(=O)CCO.NCl",
      "barrier": 69.6,
      "reaction_energy": -4.7,
      "error": 2.1
    },
    {
      "product": "C=O.CC(C)(Cl)ON",
      "barrier": 94.9,
      "reaction_energy": 17.1,
      "error": 0.6,
      "type": "loss of formaldehyde"
    }
  ]
}

{
  "reactant": "C=CONF.N[SiH]1CN1",
  "reactions_kcal_mol": [
    {
      "product": "C[C@H](ONF)[Si@@]1(N)CN1",
      "barrier": 48.1,
      "reaction_energy": -30.1,
      "error": 0.6,
      "type": "addition"
    },
    {
      "product": "C[C@H](N[Si@@H]1CN1)ONF",
      "barrier": 59.3,
      "reaction_energy": -26.7,
      "error": 0.7,
      "type": "addition"
    }
  ]
}

{
  "reactant": "C=C(CC)CPF",
  "reactions_kcal_mol": [
    {
      "product": "CCC1(C)CP1F",
      "barrier": 42.6,
      "reaction_energy": -5.9,
      "error": 0.5
    },
    {
      "product": "CCC1CP(F)C1",
      "barrier": 47.4,
      "reaction_energy": -8.6,
      "error": 0.5
    },
    {
      "product": "C=C(C=P)CC.F",
      "barrier": 64.1,
      "reaction_energy": 34.3,
      "error": 0.5,
      "type": "loss of hydrogen fluoride"
    }
  ]
}